Calculated barriers (gas phase, electronic energies; closed-shell steps only; from a machine-learned potential)

**OCCC1CCCC1**
- C=CC1CCCC1.O: activation energy 71.3 ± 0.3 kcal/mol  (loss of water)
- C=O.CC1CCCC1: activation energy 92.1 ± 0.3 kcal/mol  (loss of formaldehyde)
- C1C[C@@H]2CC[C@@H]2C1.O: activation energy 101.9 ± 2.0 kcal/mol  (loss of water)
- C=C.OC1CCCC1: activation energy 114.5 ± 0.3 kcal/mol  (loss of ethylene)

**CO[C@@H]1CC[C@H](CC#N)C1**
- C=C=N.COC1CC=CC1: activation energy 73.9 ± 0.7 kcal/mol

**N#CCC1CCCC1**
- C1=CCCC1.C=C=N: activation energy 73.1 ± 0.6 kcal/mol
- [C]1C[C@@H]2CCC[C@@H]2N1: activation energy 89.8 ± 0.6 kcal/mol
- N=C1C[C@@H]2CC[C@H]1C2: activation energy 96.9 ± 0.6 kcal/mol
- [C-]#[N+]C1CCCCC1: activation energy 101.9 ± 0.6 kcal/mol
- N=C1CC12CCCC2: activation energy 116.3 ± 0.6 kcal/mol

**c1ccc(C2CCCC2)cc1**
- C=CCC/C=C1/C=CC=CC1: activation energy 80.4 ± 0.5 kcal/mol

**CP(C)[C@@H]1CC[C@H](CCO)C1**
- C=C[C@H]1CC[C@@H](P(C)C)C1.O: activation energy 72.0 ± 0.8 kcal/mol  (loss of water)
- CPC.OCCC1CC=CC1: activation energy 75.0 ± 0.8 kcal/mol

**NC[C@@H]1CC[C@H](OC(F)(F)F)C1**
- NCC1C=CCC1.OC(F)(F)F: activation energy 58.9 ± 0.8 kcal/mol
- C=N.FC(F)(F)OC1CCCC1: activation energy 107.2 ± 0.9 kcal/mol
- CCC(C/C=C/N)OC(F)(F)F: activation energy 111.0 ± 0.8 kcal/mol

**CC(C)(C)C1CCCC1**
- C.CC1(C)[C@@H]2CCC[C@@H]21: activation energy 103.4 ± 2.0 kcal/mol  (loss of methane)
- CCCCC1CC1(C)C: activation energy 106.2 ± 2.0 kcal/mol
- C1CCCC1.C=C(C)C: activation energy 107.6 ± 0.4 kcal/mol
- CCC(C)C1CCCC1: activation energy 133.0 ± 2.0 kcal/mol